Calculated relative energies of isomers, kcal/mol (electronic energies, gas phase; best shapes found; ±0.7 kcal/mol)

C[C@@H]1CCCN[C@@]1(F)C=O  0.0
CC(CCC=N)/C(F)=C\O  28.9
C/C=C\CCN/C(F)=C\O  34.0
C[C@@H]1CCC[NH2+][C@@]1(F)[C-]=O  66.4

---

C[C@@H]1CCC=C[C@@H](N)N1C  0.0
C=CCCC(C)N(C)C=N  0.6
CNC(C)CC/C=C\C=N  8.1
C[C@@H]1CCC[C@H]2N[C@H]2N1C  10.0